Computed reactions, easiest found (gas phase, no zero-point energy; relative to separate molecules; products in contact; machine-learned potential)

reaction, barrier, reaction energy (kJ/mol)
COC1=C(Cl)C1.ON1[C]C=CC1 -> COC1=C(C2=[N+](O)CC=C2)C1.[Cl-] | 33 ± 4 | -255 ± 4
O=C/C=C/C=C\C=C/O -> O=C/C=C\C/C=C/C=O | 123 ± 2 | 3 ± 2
O=C/C=C/C=C\C=C/O -> O=CC/C=C\C=C=CO | 210 ± 2 | 101 ± 2
O=C/C=C/C=C\C=C/O -> O=C[C@H]1C=CC[C@H]1C=O | 227 ± 2 | -49 ± 2
O=C/C=C/C=C\C=C/O -> O=C[C@H]1C=CC=C[C@H]1O | 229 ± 8 | -40 ± 2
O=C/C=C/C=C\C=C/O -> O=C[C@H]1[C@@H]2C=C[C@@H](O)[C@H]12 | 251 ± 8 | -4 ± 2